Calculated reaction energies (electronic energies, gas phase; reactants and products apart; closed-shell steps only; from a machine-learned potential, ±0.03 eV)

{"reactant": "C=COC1(C)CC1=N", "reactions_ev": [{"product": "C=COC(=C)C.[C-]#[NH+]", "reaction_energy": 0.1, "type": "retro-[2+1] cycloaddition"}, {"product": "CC1=C(NCC=O)C1", "reaction_energy": 0.02, "type": "[3,3] sigmatropic shift"}, {"product": "CC1=CC1=N.CC=O", "reaction_energy": 0.53, "type": "loss of acetaldehyde"}, {"product": "C=C1CC1=N.CC=O", "reaction_energy": 0.7, "type": "loss of acetaldehyde"}, {"product": "CC12CC1=NCCO2", "reaction_energy": -0.04}]}

{"reactant": "C[C@@H](C=N)C[C@](O)([SiH3])Br", "reactions_ev": [{"product": "Br.CC(C=N)CC(=O)[SiH3]", "reaction_energy": 0.62, "type": "loss of hydrogen bromide"}, {"product": "C[C@H]1CN[SiH2][C@](O)(Br)C1", "reaction_energy": -1.36}, {"product": "C/C(=C\\N)CC(O)([SiH3])Br", "reaction_energy": 0.07, "type": "[1,3] hydrogen shift"}, {"product": "CC(C=N)/C=C(/[SiH3])Br.O", "reaction_energy": 0.66, "type": "loss of water"}]}

{"reactant": "C=C[C@@H]1C=N[C@H](NC)/C1=C/S", "reactions_ev": [{"product": "CN[C@H]1N=C[C@@H]2C1=CS[C@H]2C", "reaction_energy": -0.69}, {"product": "CN[C@H]1N=C[C@H]2CCSC=C12", "reaction_energy": -0.94}, {"product": "C[C@@H]1[C@@H]2C=N[C@@H](/C2=C/S)N1C", "reaction_energy": 0.09}]}

{"reactant": "C#CC=N.OC/C=C1\\BN1", "reactions_ev": [{"product": "C#C[C@@H](N)[C@@H](CO)C1=NB1", "reaction_energy": -1.26, "type": "addition"}, {"product": "N=C/C=C/C(CO)C1=NB1", "reaction_energy": -2.22, "type": "addition"}, {"product": "C=C(C=N)C1(/C=C\\O)BN1", "reaction_energy": -2.18, "type": "addition"}, {"product": "NC=C=CN1B/C1=C\\CO", "reaction_energy": -1.05, "type": "addition"}, {"product": "C=C=CNB1N/C1=C/CO", "reaction_energy": -2.28, "type": "addition"}, {"product": "C=C(C=N)OC/C=C1\\BN1", "reaction_energy": -1.53, "type": "addition"}]}

{"reactant": "ClC1=C2NOCC12", "reactions_ev": [{"product": "ClC1=CCON[C]1", "reaction_energy": -1.49, "type": "ring opening"}, {"product": "C=O.N=C1C=C1Cl", "reaction_energy": -1.43, "type": "retro-[4+2] cycloaddition"}]}

{"reactant": "C=CNC/C(C)=C/CC", "reactions_ev": [{"product": "C=C(C)C(CC)CC=N", "reaction_energy": -0.27, "type": "[3,3] sigmatropic shift"}, {"product": "C=C1CN[C@@H](C)[C@H]1CC", "reaction_energy": -0.51}, {"product": "C/C=N/C/C(C)=C/CC", "reaction_energy": -0.18, "type": "[1,3] hydrogen shift"}]}

{"reactant": "C#C/C(=C/C)N=C=O", "reactions_ev": [{"product": "C#C/C(C=C)=N/C=O", "reaction_energy": 0.88, "type": "[1,5] hydrogen shift"}, {"product": "CC=C=C=COC#N", "reaction_energy": 1.65, "type": "[3,3] sigmatropic shift"}]}

{"reactant": "ClC1=NC(Cl)CCO1", "reactions_ev": [{"product": "C=C.O=C(Cl)/N=C/Cl", "reaction_energy": 1.19, "type": "retro-[4+2] cycloaddition"}, {"product": "C=C.O=C(Cl)/N=C\\Cl", "reaction_energy": 1.1, "type": "retro-[4+2] cycloaddition"}, {"product": "C=CC(Cl)NC(=O)Cl", "reaction_energy": -0.29}, {"product": "C=CC(Cl)/N=C(\\O)Cl", "reaction_energy": 0.54}, {"product": "O=CCC(Cl)/N=C/Cl", "reaction_energy": 0.45}]}